Lowest calculated barriers found (gas phase, no zero-point energy; products apart, ions in contact; closed-shell steps only)

reactant: C[C@H]1CN(N)C(C)(C)[C@@H]1C
product: C[C@H]1C=NC(C)(C)[C@@H]1C.N
barrier: 79 ± 1 kcal/mol
reaction energy: -15 ± 1 kcal/mol

reactant: C[C@H]1CN(N)C(C)(C)[C@@H]1C
product: CC(C)C(C)C(C)(C)N=N
barrier: 116 ± 1 kcal/mol
reaction energy: 11 ± 1 kcal/mol

reactant: NN1[C@H]2[C@H](OOCl)[C@H]21
product: N/N=C/C=C\OOCl
barrier: 15 ± 1 kcal/mol
reaction energy: -54 ± 1 kcal/mol

reactant: NN1[C@H]2[C@H](OOCl)[C@H]21
product: N[N+]1=CC1C=O.[O-]Cl
barrier: 20 ± 2 kcal/mol
reaction energy: -14 ± 2 kcal/mol

reactant: NN1[C@H]2[C@H](OOCl)[C@H]21
product: NN1[C@@H](C=O)[C@H]1OCl
barrier: 21 ± 2 kcal/mol
reaction energy: -94 ± 1 kcal/mol

reactant: COC(=S)C(=O)Br
product: COC1(Br)SC1=O
barrier: 36 ± 1 kcal/mol
reaction energy: 19 ± 1 kcal/mol

reactant: COC(=S)C(=O)Br
product: CSC(=O)C(=O)Br
barrier: 49 ± 1 kcal/mol
reaction energy: -15 ± 1 kcal/mol

reactant: COC(=S)C(=O)Br
product: COC(=C=O)SBr
barrier: 50 ± 2 kcal/mol
reaction energy: 21 ± 1 kcal/mol

reactant: COC(=S)C(=O)Br
product: Br.O=C1COC1=S
barrier: 67 ± 1 kcal/mol
reaction energy: 23 ± 1 kcal/mol

reactant: COC(=S)C(=O)Br
product: CO[C@]12O[C@@]1(Br)S2
barrier: 74 ± 1 kcal/mol
reaction energy: 74 ± 1 kcal/mol